Calculated reactions, lowest barriers found (gas phase, no zero-point energy; relative to the pair in contact; products in contact; ±0.03 eV)

reaction, barrier, reaction energy (eV)
C=[N+]([O-])[O-].C[Si](C)(C)CCBr >> C=[N+]([O-])OCC[Si](C)(C)C.[Br-]  0.61  -0.60
C=[N+]([O-])[O-].C[Si](C)(C)CCBr >> C=C.C=[N+]([O-])O[Si](C)(C)C.[Br-]  0.88  -1.01
C=[N+]([O-])[O-].C[Si](C)(C)CCBr >> C=C[Si](C)(C)C.C[N+](=O)[O-].[Br-]  1.00  -0.88
C=[N+]([O-])[O-].C[Si](C)(C)CCBr >> C[N+](=O)[O-].[CH2-][Si](C)(C)CCBr  1.44  1.36